Isomers by computed energy, kJ/mol (gas phase, no zero-point energy; best shapes found; ±1.8 kJ/mol)

isomer,energy
OCOCOCc1ccco1,0
C=C1C=CC(OCOCO)O1,30
OCOCO/C=C1\C=CCO1,71